Calculated relative energies of isomers, kJ/mol (gas phase, electronic energies; best shapes found; ±3 kJ/mol)

CC(O)(F)COC=O  0
CC(O)(CF)OC=O  16
C[C@@]1(O)CO[C@@H](F)O1  20
COC(F)OC(C)=O  21
CC(=O)COC(O)F  39
C=C(O)COC(O)F  91

N=C1N[C@H](Br)[C@H](CO)O1  0
N=C1OC[C@@H]([C@H](N)Br)O1  11
N#CO[C@@H](CO)[C@H](N)Br  97

C/C=C(N)\C=C\C(C)=O  0
C=C/C(N)=C\C=C(/C)O  42
CC#C/C=C(/N)C(C)O  98
C/C=C(/N)C=C=C(C)O  108
CCC(=[NH2+])C=C=C(C)[O-]  167

CC1=N[C@H](Br)O[C@@H](Cl)O1  0
C[C@@]1(Br)N=CO[C@@H](Cl)O1  7
Cl[C@@H]1OC=N[C@@H](CBr)O1  12
C/C(=N/C=O)OC(Cl)Br  50